[2+2] cycloaddition: 6 computed examples (gas phase, electronic energies; relative to separate molecules; machine-learned potential)

reaction energy, barrier in eV
- C=P(C)(C)C.O=CC1=CC(=O)C=CC1=O → CP1(C)(C)CC(C2=CC(=O)C=CC2=O)O1: -1.55 ± 0.05, -0.35 ± 0.05
- N#CC1=CC(=O)C=CC1=O.c1cc[nH]c1 → N#CC1=CC(=O)[C@H]2[C@@H]3NC=C[C@@H]3[C@H]2C1=O: 0.20 ± 0.05, 1.92 ± 0.10
- C=C=C1CP1.OC1OC(=S)O1 → O[C@@H]1O[C@@]2(O1)SC/C2=C1\CP1: -1.04 ± 0.04, 1.45 ± 0.09
- C=CN(C)C.O=C1C=CC(=O)C(F)=C1 → CN(C)[C@H]1C[C@H]2C(=O)C=C(F)C(=O)[C@H]21: -0.67 ± 0.04, 0.93 ± 0.04
- C=CN(C)C.O=C1C=CC(=O)C=C1 → CN(C)[C@H]1C[C@H]2C(=O)C=CC(=O)[C@H]21: -0.63 ± 0.04, 1.07 ± 0.04
- C=CC=C.O=C1C=CC(=O)C(CO)=C1 → C=C[C@H]1C[C@H]2C(=O)C=C(CO)C(=O)[C@@H]12: -0.63 ± 0.03, 1.60 ± 0.09